Calculated start, saddle point and product (electronic energies, gas phase; machine-learned potential, ±0.03 eV)

CON(C)/C(Cl)=C\Cl → C/N=C(/Cl)CCl.C=O (loss of formaldehyde)

Reactant (Å):
C 1.894 0.344 0.541
O 1.425 -0.854 -0.073
N 0.061 -0.759 -0.410
C -0.155 -0.077 -1.667
C -0.776 -0.634 0.674
Cl -0.612 -1.933 1.823
C -1.732 0.268 0.937
Cl -1.950 1.746 0.080
H 2.948 0.168 0.739
H 1.782 1.202 -0.122
H 1.370 0.531 1.481
H 0.424 -0.610 -2.417
H -1.211 -0.146 -1.912
H 0.137 0.974 -1.659
H -2.441 0.107 1.730

Transition state (Å), 1.38 eV above it:
C 1.718 0.560 0.582
O 1.701 -0.470 -0.253
N -0.192 -1.154 -0.625
C -0.385 -0.361 -1.827
C -0.697 -0.838 0.527
Cl -0.481 -2.045 1.784
C -1.072 0.391 1.069
Cl -1.635 1.735 0.162
H 2.352 0.404 1.463
H 1.862 1.539 0.108
H 0.653 0.675 1.083
H 0.275 -0.769 -2.585
H -1.419 -0.488 -2.152
H -0.180 0.699 -1.706
H -1.334 0.447 2.114

Product (Å), at -1.51 eV:
C 3.056 1.411 0.148
O 1.928 0.993 0.067
N -0.930 -1.672 -0.488
C -0.558 -0.811 -1.596
C -1.189 -1.176 0.633
Cl -1.699 -2.262 1.908
C -1.151 0.261 1.071
Cl -2.674 1.074 0.613
H 3.856 0.818 0.612
H 3.331 2.403 -0.238
H -0.338 0.791 0.588
H 0.271 -1.277 -2.122
H -1.404 -0.767 -2.282
H -0.278 0.205 -1.318
H -1.058 0.334 2.148

Changing bonds at start, saddle and product (Å; atoms numbered as listed): C1–H11 1.09, 1.18, 3.48; O2–N3 1.41, 2.05, 3.95; C7–H11 3.16, 1.75, 1.08